Calculated reaction path (gas phase, electronic energies; ±2 kJ/mol)

CC(C)C(N)CC#N → C=C=N.CC(C)C=N

Reactant (Å):
C 0.45 0.45 -1.56
C 0.66 -0.53 -0.42
C 0.41 -1.96 -0.89
C -0.20 -0.23 0.82
N -1.61 -0.24 0.49
C 0.27 1.04 1.57
C -0.23 2.27 0.97
N -0.66 3.23 0.48
H -0.58 0.44 -1.90
H 0.71 1.47 -1.30
H 1.07 0.16 -2.41
H 1.71 -0.46 -0.09
H -0.63 -2.07 -1.22
H 1.06 -2.20 -1.73
H 0.59 -2.68 -0.09
H -0.03 -1.06 1.52
H -1.87 0.60 -0.03
H -2.18 -0.25 1.32
H -0.11 1.01 2.60
H 1.35 1.08 1.63

Transition state (Å), 225 kJ/mol above it:
C 0.43 0.32 -1.56
C 0.48 -0.71 -0.45
C 0.19 -2.12 -0.99
C -0.50 -0.46 0.66
N -1.65 0.12 0.42
C 0.87 1.47 1.77
C -0.10 2.19 1.17
N -1.08 2.54 0.56
H -0.57 0.38 -1.98
H 0.71 1.31 -1.22
H 1.11 0.02 -2.36
H 1.48 -0.73 -0.00
H -0.80 -2.14 -1.45
H 0.92 -2.39 -1.74
H 0.22 -2.87 -0.20
H -0.36 -1.03 1.58
H -1.53 1.37 0.22
H -2.27 0.05 1.23
H 0.84 1.35 2.84
H 1.83 1.38 1.28

Product (Å), at 159 kJ/mol:
C 0.09 -0.00 -1.59
C 0.15 -1.04 -0.48
C 0.07 -2.46 -1.04
C -0.93 -0.87 0.55
N -1.75 0.11 0.55
C 1.60 2.39 1.83
C 0.46 2.60 1.21
N -0.58 2.88 0.64
H -0.87 -0.05 -2.10
H 0.20 1.01 -1.20
H 0.88 -0.18 -2.31
H 1.10 -0.94 0.06
H -0.86 -2.61 -1.58
H 0.90 -2.64 -1.73
H 0.13 -3.21 -0.25
H -0.98 -1.66 1.31
H -1.16 2.07 0.39
H -2.40 0.03 1.33
H 1.64 2.36 2.90
H 2.50 2.25 1.26

Bond lengths, start to saddle to product (Å; atoms in order): C4–C6 1.55, 2.62, 4.32; N5–H17 1.01, 1.27, 2.05; N8–H17 2.95, 1.30, 1.03


NC1=[NH+][C-]=CC1 → NC1=CC[C]N1 ([1,2] hydrogen shift)

Reactant (Å):
N 0.03 -1.55 0.97
C 0.06 -0.32 0.42
C -0.23 -0.01 -1.01
C -0.01 1.48 -1.03
C 0.36 2.02 0.16
N 0.37 0.78 1.02
H -0.37 -2.30 0.44
H 0.09 -1.67 1.96
H 0.44 -0.58 -1.66
H -1.25 -0.32 -1.26
H -0.13 2.05 -1.94
H 0.62 0.84 1.99

Transition state (Å), 104 kJ/mol above it:
N -0.14 -1.58 1.10
C -0.05 -0.38 0.40
C -0.43 -0.07 -0.90
C 0.03 1.38 -1.07
C 0.67 1.83 0.09
N 0.57 0.71 0.91
H -0.73 -2.26 0.64
H -0.41 -1.47 2.06
H 0.66 0.26 -1.44
H -1.06 -0.64 -1.56
H -0.14 1.94 -1.98
H 1.00 0.69 1.82

Product (Å), at -50 kJ/mol:
N -0.42 -1.50 1.24
C -0.14 -0.44 0.39
C -0.38 -0.19 -0.90
C 0.32 1.09 -1.24
C 1.00 1.57 0.04
N 0.67 0.62 0.89
H -1.03 -2.18 0.82
H -0.81 -1.20 2.13
H 1.09 0.98 -2.00
H -0.98 -0.80 -1.56
H -0.35 1.88 -1.59
H 1.01 0.61 1.85

Bond lengths, start to saddle to product (Å; atoms in order): C3–H9 1.09, 1.25, 2.19; C4–H9 2.20, 1.33, 1.09


C=C/C=C\OC(C)=O.[C-]#N → C=C/C=C\OC(C)([O-])C#N (addition)

Reactant (Å):
C 0.88 -0.38 0.03
C 0.92 -0.98 1.22
C -0.11 -0.87 2.23
C -0.08 -1.49 3.42
O -0.22 0.34 -0.36
C 0.04 1.43 -1.15
C -1.16 1.81 -1.94
O 1.11 1.97 -1.16
H 1.64 -0.47 -0.74
H 1.78 -1.60 1.44
H -0.96 -0.23 1.99
H 0.75 -2.13 3.69
H -0.87 -1.37 4.14
H -1.07 2.85 -2.25
H -1.16 1.14 -2.81
H -2.07 1.64 -1.36
C 0.86 -0.95 -3.24
N -0.07 -0.54 -3.82

Transition state (Å), 24 kJ/mol above it:
C 0.98 -0.24 0.08
C 0.98 -1.12 1.10
C -0.16 -1.35 1.95
C -0.19 -2.23 2.97
O -0.10 0.48 -0.24
C 0.16 1.51 -1.23
C -1.17 2.11 -1.60
O 1.19 2.14 -1.15
H 1.85 -0.07 -0.54
H 1.88 -1.69 1.27
H -1.05 -0.76 1.74
H 0.67 -2.84 3.21
H -1.08 -2.36 3.58
H -1.04 2.69 -2.51
H -1.92 1.33 -1.76
H -1.49 2.76 -0.79
C 0.29 0.22 -2.88
N 0.43 -0.40 -3.86

Product (Å), at -16 kJ/mol:
C 0.96 -0.11 0.23
C 0.96 -0.98 1.28
C -0.23 -1.64 1.76
C -0.28 -2.50 2.79
O -0.11 0.24 -0.45
C 0.24 1.30 -1.68
C -0.89 2.30 -1.46
O 1.43 1.71 -1.67
H 1.88 0.37 -0.11
H 1.91 -1.18 1.76
H -1.14 -1.40 1.23
H 0.61 -2.76 3.35
H -1.21 -2.96 3.09
H -0.92 2.98 -2.30
H -1.85 1.80 -1.35
H -0.66 2.85 -0.55
C -0.11 0.38 -2.84
N -0.36 -0.26 -3.77

Changing bonds at start, saddle and product (Å; atoms numbered as listed): C6–C17 3.27, 2.10, 1.52